Partners for C=C(C)C1=CC(=O)OC1=O: lowest calculated barriers found (gas phase, no zero-point energy; relative to separate molecules; from a machine-learned potential)

- formonitrile oxide → CC1(C2=CC(=O)OC2=O)CC=NO1 (barrier 12.7 ± 0.9 kcal/mol, reaction energy -43.8 ± 0.9 kcal/mol)
- borane → BOC(=O)/C(=C\C=O)C(=C)C (barrier 15.0 ± 0.8 kcal/mol, reaction energy -30.2 ± 0.8 kcal/mol)
- dimethylamine → C=C(C)/C(=C/C(=O)N(C)C)C(=O)O (barrier 16.4 ± 0.9 kcal/mol, reaction energy -12.1 ± 0.9 kcal/mol)
- methyl vinyl ether → CO[C@@H]1CC(C)=C2C(=O)OC(=O)[C@H]2C1 (barrier 19.5 ± 0.6 kcal/mol, reaction energy -40.6 ± 0.6 kcal/mol)
- pyrrole → C=C(C)[C@@]12C(=O)OC(=O)[C@@H]1[C@@H]1C=C[C@H]2N1 (barrier 21.1 ± 1.1 kcal/mol, reaction energy 1.9 ± 1.1 kcal/mol)
- hydrogen chloride → C=C(C)C1=CC(=O)OC1(O)Cl (barrier 29.2 ± 0.8 kcal/mol, reaction energy 1.4 ± 0.8 kcal/mol)
- aniline → CC1=C2C(=O)OC(=O)[C@@H]2[C@@H]2C(N)=CC=C[C@@H]2C1 (barrier 32.2 ± 1.2 kcal/mol, reaction energy -10.7 ± 1.2 kcal/mol)
- phosphoric acid → C=C(C)[C@@H]1C(=O)OC(=O)[C@H]1OP(=O)(O)O (barrier 32.5 ± 1.1 kcal/mol, reaction energy -6.3 ± 1.1 kcal/mol)
- hydroxylamine → C=C(C)C1=CC(=O)OC1(O)ON (barrier 37.4 ± 0.9 kcal/mol, reaction energy -7.8 ± 0.8 kcal/mol)